[R]C(CCF)C(=O)O (loss of carbon dioxide): calculated barriers for 5 substituents R (gas phase, no zero-point energy; products apart; closed-shell steps only; lowest routes found; ±0.8 kcal/mol)

R = trimethylsilyl: C[Si](C)(C)C(CCF)C(=O)O → C[Si](C)(C)CCCF.O=C=O

R,barrier relative to R = H / kcal/mol,reaction energy / kcal/mol
trimethylsilyl,-5.4,-2.2
2-oxopropyl,-1.5,-3.5
H,0.0,-4.2
methoxy,3.2,-5.4
phenoxy,3.7,-7.5
(R = H: 77.7 kcal/mol)